Calculated barriers (electronic energies, gas phase; relative to the pair in contact; machine-learned potential, ±1.1 kcal/mol)

product, barrier (kcal/mol)

Start: C=[N+]([O-])[O-].Nc1ccc(/C=C/CCl)cc1
C=CC(O[N+]([CH2-])=O)c1ccc(N)cc1.[Cl-]	21.8
C=CC(C[N+](=O)[O-])c1ccc(N)cc1.[Cl-]	22.0
C=C=Cc1ccc(N)cc1.C[N+](=O)[O-].[Cl-]	29.6